Calculated barriers (electronic energies, gas phase; relative to the pair in contact)

reaction, barrier (eV)
CSCCCl.O=[N+]=O -> C[S+]1CC1.O=[N+]([O-])Cl | 0.19 ± 0.03
CSCCCl.O=[N+]=O -> C[S+]1CC1.O=NOCl | 0.67 ± 0.09
C[S-].N#CCCCCl -> CSCCCC#N.[Cl-] | 0.46 ± 0.02
C[S-].N#CCCCCl -> CSCCCCl.[C-]#N | 1.64 ± 0.03
C[S-].N#CCCCCl -> CSCCCl.[CH2-]C#N | 2.22 ± 0.03
CCCl.[F-] -> CCF.[Cl-] | 0.28 ± 0.01
CCCl.[F-] -> C=C.F.[Cl-] | 0.30 ± 0.01
CCCl.[F-] -> CF.[CH2-]Cl | 4.00 ± 0.01
OCCCCl.[O-]O -> OCCCOO.[Cl-] | 0.08 ± 0.02
ClCCc1ccc(Cl)cc1.O=[N+]=O -> O=[N+]1O[C@H]2C=C(CCCl)[C@@H]1C=C2Cl | 0.66 ± 0.04
C=[O+]C.OCCCl -> COC[OH+]CCCl | 0.18 ± 0.02
C=[O+]C.OCCCl -> C=O.C[OH+]CCCl | 2.29 ± 0.02